Calculated reactions (gas phase, electronic energies; relative to separate molecules; closed-shell steps only)

CC1=C(NO)CCC1C

| product | barrier (kJ/mol) |
|---|---|
| C=C1C(=N)CCC1C.O | 174 ± 9 |
| C[C@H]1CC/C(=N\O)[C@@H]1C | 271 ± 3 |
| C[C@H]1CC[C@@]2(NO2)[C@H]1C | 295 ± 3 |
| C=C(NO)C(C)=C(C)C | 394 ± 3 |

---

C#CC(C)OP.CC(C)(Br)CBr

| product | barrier (kJ/mol) |
|---|---|
| C#CC(C)OPBr.CC(C)(C)Br | 262 ± 4 |
| C=C(C[C@](C)(Br)CBr)[C@@H](C)OP | 345 ± 9 |